Isomers, calculated energies in kcal/mol (gas phase, electronic energies; best shapes found; machine-learned potential)

N[C@@H]1CC(=O)[C@@H](Br)C1  0.0
C[C@@]1(N)C[C@]1(Br)C=O  23.5 ± 0.6
CC(N)CC(Br)=C=O  25.6 ± 0.6

---

CC1CC(O)=C(N)N1C  0.0
CC(C)N(C)C(N)=C=O  22.3 ± 0.7
CC(C)[NH+](C)C([NH-])=C=O  62.9 ± 0.7

---

C/N=C(\F)CSC  0.0
CN(C)C1(F)CS1  13.7 ± 0.5
CN(C)/C(F)=C/S  14.5 ± 0.5
CN(C)/C(F)=C\S  16.0 ± 0.5
CN(C)C(F)C=S  16.4 ± 0.5
C=C(SF)N(C)C  27.9 ± 0.5

---

CC(=O)C1CCCO1  0.0
C=CCC(O)C(C)=O  6.1 ± 0.3
C/C(O)=C/CCC=O  8.2 ± 0.3
CC(=O)/C=C\CCO  9.1 ± 0.3
C=C(O)C1CCCO1  10.5 ± 0.3
C=CCO/C=C(/C)O  28.1 ± 0.3

---

C[C@@H]1C[C@H](C)C(=N)O1  0.0
C[C@@H](O)C[C@@H](C)C#N  4.8 ± 0.6
C[C@H](C#N)C[C@@H](C)O  6.3 ± 0.6
CC1=C(N)OC(C)C1  11.2 ± 0.6
CC(=C=N)CC(C)O  31.5 ± 0.6

---

C/C(N)=N\NC(C)C#N  0.0
CC(=N)NNC(C)C#N  0.1 ± 0.6
CC=C=NC(C)(N)N=N  34.7 ± 0.6

---

C=N/C=C\Cl  0.0
ClCC1C=N1  16.3 ± 0.4
ClCN1C=C1  53.1 ± 0.4
Cl/C=[N+]1/[CH-]C1  59.5 ± 0.4

---

N=CC1=N[C@@](O)(F)O[C@H]1Br  0.0
N=CC(=N)C(Br)OC(=O)F  2.3 ± 0.7
N=CC(Br)(C=O)/N=C(/O)F  11.4 ± 0.7

---

CC(C)C1CCCO1  0.0
CC(C)CCCC=O  0.7 ± 0.3
CC(C)=CCCCO  9.4 ± 0.3
CC(C)/C=C\CCO  10.7 ± 0.3
CC(C)/C=C/CCO  11.2 ± 0.3

---

C/C(=C\S)N(C)CCO  0.0
CC(C=S)N(C)CCO  4.4 ± 0.6
CC1CSOCCN1C  7.3 ± 0.6